Computed reactions, easiest found (electronic energies, gas phase; relative to separate molecules; closed-shell steps only; from a machine-learned potential, ±0.6 kcal/mol)

**C/C=C/S(C)(=O)=O.NO**
- C/C=C/S(C)(=O)(O)NO: barrier 52.5 kcal/mol, ΔE = 46.1 kcal/mol  (addition)
- CCC(NO)S(C)(=O)=O: barrier 54.1 kcal/mol, ΔE = -20.4 kcal/mol  (addition)